Easiest reactions found, calculated (gas phase, electronic energies; products apart; closed-shell steps only; from a machine-learned potential, ±0.5 kcal/mol)

**C/C(O)=C/C(C)(C)C**

| product | barrier (kcal/mol) | reaction energy (kcal/mol) |
|---|---|---|
| CC(=O)CC(C)(C)C | 60 | -12 |
| C.CC(=O)C=C(C)C | 61 | 6 |
| C=C=CC(C)(C)C.O | 85 | 28 |
| C.CC(C)(C)C=C=O | 89 | 13 |
| CC#CC(C)(C)C.O | 104 | 25 |